Computed barriers and reaction energies (gas phase, no zero-point energy; closed-shell steps only; machine-learned potential, ±0.6 kcal/mol)

CC1([NH2:1])CCO/[C:2]1=[CH:3]\Cl>>C[C@@]12CCO[C@:2]1([CH2:3]Cl)[NH:1]2
broken N1–H4; formed N1–C2, C3–H4
energy change +9 kcal/mol; barrier 73 kcal/mol

C[C:1]1([NH2:2])CCO/[C:3]1=C\Cl>>C[C:1](CCO/[CH:3]=C\Cl)=[NH:2]
broken C1–C3, N2–H4; formed C3–H4
energy change +14 kcal/mol; barrier 83 kcal/mol

C[C:1]1([NH2:2])/C(=C/Cl)OC[CH2:3]1>>C[C:1](/C(=C/Cl)OC[CH3:3])=[NH:2]
broken C1–C3, N2–H4; formed C3–H4
energy change +11 kcal/mol; barrier 99 kcal/mol